Lowest calculated barriers found (gas phase, no zero-point energy; reactants and products apart; closed-shell steps only; from a machine-learned potential)

product, barrier, reaction energy (kcal/mol)

**CC(=O)OCN.CC(C)P(C)O**
C.CC(C)P(C)OC(=O)OCN	85.0 ± 0.8	-1.5 ± 0.8
COP(C)C(C)C.NCO[C]O	115.5 ± 0.8	62.7 ± 0.8

---

**C1=C[SiH2]SCC1**
C=C/C=C\[SiH2]S	69.3 ± 0.4	14.3 ± 0.4
CC1C=C[SiH2]S1	77.6 ± 0.4	-2.3 ± 0.4
CC/C=C\[SiH]=S	79.2 ± 2.1	7.3 ± 0.4
C=C/C=[SiH]\SC	90.4 ± 2.0	35.6 ± 0.4
C#CCCS[SiH3]	93.7 ± 0.4	40.7 ± 0.4